Computed reactions, easiest found (gas phase, no zero-point energy; relative to separate molecules; from a machine-learned potential, ±1 kcal/mol)

reactant: C/C=C(\C)N1C=CO1.CC1=NCC1F
product: C=C([C@@H](C)[C@@]1(C)NC[C@H]1F)N1C=CO1
barrier: 36.6 kcal/mol
reaction energy: -16.4 kcal/mol